Partners for ClCc1ccc(Cl)cc1: lowest calculated barriers found (gas phase, electronic energies; relative to separate molecules; machine-learned potential, ±4 kJ/mol)

| partner | products | barrier (kJ/mol) | reaction energy (kJ/mol) |
|---|---|---|---|
| nitrone | CN1C[C@H]2C(Cl)=CC=C(CCl)[C@H]2O1 | 94 | -7 |
| cyclopentadiene | ClCC1=C[C@H]2C(Cl)=C[C@@H]1[C@H]1CC=C[C@H]12 | 133 | 1 |
| isoprene | C=C[C@]1(C)C[C@@H]2C=C(CCl)[C@H]1C=C2Cl | 146 | 17 |
| hydroxyborane | OB[C@H]1C=C(Cl)C=C[C@@H]1CCl | 152 | 7 |
| vinyl alcohol | O[C@H]1C[C@H]2C=C(CCl)[C@@H]1C=C2Cl | 153 | 1 |
| pyrrole | ClCC1=C[C@H]2[C@@H]3C=C[C@@H](N3)[C@@]2(Cl)C=C1 | 178 | 109 |